Computed reactions and their energies (gas phase, electronic energies; products apart; closed-shell steps only; from a machine-learned potential)

Reactions of CSc1ccc(S)o1
1. CSC(=O)/C=C\C=S; ΔE = 0.15 ± 0.02 eV
2. S[C@@H]1C=C[C@@]2(CS2)O1; ΔE = 0.57 ± 0.02 eV

---

Reactions of C=Cc1ccc(Br)o1
1. BrC1=CC2CC=C2O1; ΔE = 1.93 ± 0.02 eV
2. C=CC1=CC1C(=O)Br; ΔE = 1.40 ± 0.03 eV
3. C=C=C=C/C=C(\O)Br; ΔE = 1.80 ± 0.02 eV
4. C=CC=C=CC(=O)Br; ΔE = 0.78 ± 0.02 eV
5. C=C=C/C=C\C(=O)Br; ΔE = 0.74 ± 0.02 eV
6. BrC12C=CC(=CC1)O2; ΔE = 3.04 ± 0.02 eV
7. O=C(Br)C1C=C=CC1; ΔE = 2.38 ± 0.09 eV
8. BrC1C=CC2(C=C2)O1; ΔE = 1.85 ± 0.02 eV

---

Reactions of N#Cc1ccc(-c2ccco2)o1
1. N#Cc1ccc(C=C=CC=O)o1; ΔE = 1.30 ± 0.04 eV
2. C=C=CC(=O)c1ccc(C#N)o1; ΔE = 1.26 ± 0.04 eV

---

Reactions of CCc1ccc(C(=O)OC)o1
1. COC(=O)C1C=CC2(CC2)O1; ΔE = 1.47 ± 0.02 eV
2. C/C=C1/C=CC(C(=O)OC)O1; ΔE = 0.75 ± 0.02 eV
3. CCC1(OC)C=CC(=C=O)O1; ΔE = 2.04 ± 0.02 eV
4. CCc1ccc(OC)o1.[C-]#[O+]; ΔE = 1.07 ± 0.02 eV

---

Reactions of O=C(O)Cc1ccc(S)o1
1. O=C(O)C/C(O)=C/C=C=S; ΔE = 0.85 ± 0.03 eV
2. C=C1C=CC(S)O1.O=C=O; ΔE = 0.31 ± 0.03 eV
3. O=C(O)/C=C\C=C/C(=O)S; ΔE = 0.27 ± 0.03 eV
4. O=C(O)CC1C=CC(=S)O1; ΔE = -0.07 ± 0.03 eV
5. Cc1ccc(S)o1.O=C=O; ΔE = -0.33 ± 0.03 eV

---

Reactions of CCc1ccc(Cl)o1
1. CC=C=C/C=C(\O)Cl; ΔE = 1.44 ± 0.03 eV
2. CCC=C=CC(=O)Cl; ΔE = 0.76 ± 0.02 eV
3. ClC1C=CC2(CC2)O1; ΔE = 1.02 ± 0.02 eV
4. C/C=C1/C=CC(Cl)O1; ΔE = 0.35 ± 0.02 eV
5. CC=C=CCC(=O)Cl; ΔE = 0.85 ± 0.02 eV